Isomers by computed energy, kcal/mol (gas phase, no zero-point energy; best shapes found; machine-learned potential, ±0.6 kcal/mol)

CCC(=N)C(O)N=N < C/C=C(\N=N)C(N)O < C/C=C1\NNNC1O
0, 3, 17

C[C@@H]1C=NO[C@@H]1Cl < CC(/C=N/O)=C\Cl < CC(/C=[NH+]\[O-])=C\Cl < C/C(=C\Cl)CN=O
0, 7, 17, 27

N=C1C=CC(N)NCO1 < NC#CCC(N)NC=O < NC1=C=CC(N)NCO1 ≈ C#CC(N)OCNC=N < C=NC(N)C=C=C(N)O < N=C=C=CC(N)NCO < C=NC([NH3+])C=C=C(N)[O-]
0, 10, 32, 32, 33, 41, 54

O/C=N/NCBr < OCN/N=C\Br < OCN/N=C/Br < OC/N=N/CBr < C=NN(Br)CO
0, 3, 9, 11, 26

C=C(Br)C(=N)OC < COC1=NCC1Br < COC1=C(Br)CN1 < COC1=[NH+][CH-]C1Br
0, 11, 27, 66

CC(C)C1(C)C=CNC=C1O < CC(C)[C@@]1(C)[C@H]2C=NC[C@]21O < CC(C)[C@@]1(C)[C@H]2CN=C[C@]21O < CC(C)C(C)/C=C\NC=C=O < CC(C)C1(C)C=CN[C-]=C1[OH2+]
0, 10, 11, 24, 79